Lowest calculated barriers found (gas phase, electronic energies; products apart; closed-shell steps only; from a machine-learned potential)

reaction, reaction energy, barrier (kJ/mol)
C[C@@H](F)[C@]1(C)N[C@@H]1N>>C[C@@H](F)[C@](C)(N)C=N,-60 ± 2,189 ± 2
C[C@@H](F)[C@]1(C)N[C@@H]1N>>C[C@@H](F)[C@@]1(C)C=N1.N,105 ± 2,246 ± 2
C[C@@H](F)[C@]1(C)N[C@@H]1N>>C=C[C@]1(C)N[C@@H]1N.F,62 ± 2,255 ± 2
C[C@@H](F)[C@]1(C)N[C@@H]1N>>C[C@H](C(=N)N)[C@@H](C)F,-112 ± 2,273 ± 9
C[C@@H](F)[C@]1(C)N[C@@H]1N>>CC1(C)[C@@H](N)N[C@@H]1F,-41 ± 2,400 ± 2
C[C@@H](F)[C@]1(C)N[C@@H]1N>>C.C[C@@H](F)C1=N[C@@H]1N,116 ± 2,442 ± 2
CC[C@@H]1CCC[C@@]1(C)Br>>Br.CCC1=C(C)CCC1,76 ± 3,171 ± 3
CC[C@@H]1CCC[C@@]1(C)Br>>Br.CCC1CCC=C1C,81 ± 3,192 ± 3
CC[C@@H]1CCC[C@@]1(C)Br>>C/C=C/CCCC(C)Br,66 ± 3,444 ± 3
C[C@@H]1C(N)=NN[C@@H]1C>>C[C@@H]1C(=N)NN[C@@H]1C,23 ± 2,251 ± 2
C[C@@H]1C(N)=NN[C@@H]1C>>CC(=N)C(C)C(=N)N,-58 ± 2,275 ± 9
C[C@@H]1C(N)=NN[C@@H]1C>>C[C@@H]1[C@H](C)[C@@]1(N)N=N,134 ± 2,298 ± 9
C[C@@H]1C(N)=NN[C@@H]1C>>C.CC1C=NN=C1N,59 ± 2,347 ± 9
C[C@@H]1C(N)=NN[C@@H]1C>>CCC(C)NN=C=N,109 ± 2,413 ± 2
C[C@@H]1C(N)=NN[C@@H]1C>>C[C@H]1[C@@H](C)N=N[C@@H]1N,33 ± 2,464 ± 9